Calculated reactions (gas phase, no zero-point energy; relative to the pair in contact; ±0.3 kcal/mol)

reactant: C1=CC1.[Br-]
product: [CH2-]/C=C/Br
barrier: 36.4 kcal/mol